Calculated reactions, lowest barriers found (gas phase, no zero-point energy; reactants and products apart; machine-learned potential, ±0.6 kcal/mol)

**CP(C)C1NO1.FC(CS)CS**
  CP(C)[C@@H](NO)SC[C@H](F)CS   ΔE -29 kcal/mol   barrier 37 kcal/mol

---

**BC1(OC)COC1=O**
  BOCC(=C=O)OC   ΔE -12 kcal/mol   barrier 18 kcal/mol
  BOC1=C(OC)CO1   ΔE 2 kcal/mol   barrier 21 kcal/mol
  BC(=C)OC.O=C=O   ΔE -25 kcal/mol   barrier 33 kcal/mol